Isomers, calculated energies in kJ/mol (gas phase, electronic energies; best shapes found; ±1.8 kJ/mol)

C=C=NCCBr  0
N=C1CC1CBr  32
C=C1NC1CBr  55
BrC[C@H]1[C@@H]2CN12  82

CNC(C)(S)C(=O)C=O  0
CN[C@]1(C)S[C@@]1(O)C=O  3
C[NH2+]C(C)([S-])C(=O)C=O  25